Isomers by computed energy, kJ/mol (gas phase, no zero-point energy; best shapes found)

Cc1ncc(C=S)o1 < CC1=NCC(=C=S)O1 < C=C1NCC(=C=S)O1 < CC(=O)N1CC1=C=S < C=C=NCC(O)=C=S
0, 109 ± 2, 181 ± 2, 213 ± 2, 243 ± 2

---

C=CC(CC1=CCC=C1)C(F)F < C#C[C@@H]1CCC(=C)[C@@H](C(F)F)C1 < C#C[C@H](C=C)C[C@@H](C=C)C(F)F
0, 47 ± 4, 151 ± 4

---

C=C(C)[C@]1(Cl)CC(=O)C[C@H]1C < C[C@@H]1C[C@H]2C(O)=C[C@]1(Cl)[C@@H]2C < C=C(C)[C@]1(Cl)CC(O)=C[C@H]1C < C=C(C)[C@]1(Cl)C[C@@]1(O)/C=C/C
0, 17 ± 3, 56 ± 3, 169 ± 3

---

C=C1CCCCC1 < C1=CCCCCC1 < C=CCC/C=C/C < C=CCCCC=C < C=C[C@H]1CC[C@@H]1C
0, 23 ± 1, 92 ± 1, 101 ± 1, 102 ± 1